Retro-[2+2] cycloaddition: 10 computed examples (gas phase, no zero-point energy; products apart; closed-shell steps only; from a machine-learned potential)

(barrier, reaction energy; kJ/mol)
CS[C@@H](C)[C@H]1CCO1 | C=CC(C)SC.C=O | 290 ± 2 | 49 ± 2
NC1(N)CNO1 | C=N.NC(N)=O | 167 ± 2 | -209 ± 2
C[C@@]1(Cl)N[C@@H]2CN21 | C1=NC1.CC(=N)Cl | 198 ± 2 | 49 ± 2
CC[C@@]1(O)C[C@@H](C)O1 | C=C(O)CC.CC=O | 213 ± 1 | 55 ± 1
C=C(C(=O)Cl)N1COC1=O | C=C(N=C=O)C(=O)Cl.C=O | 191 ± 3 | 58 ± 3
C=CC(O)N=C1SCS1 | C=CC(O)N=C=S.C=S | 184 ± 3 | 85 ± 3
CC[C@@]1(O)C[C@@H](C)O1 | C=CC.CCC(=O)O | 289 ± 1 | -27 ± 1
C[C@@H]1C[C@@H](C)S1 | C=CC.CC=S | 238 ± 9 | 113 ± 2
CC[C@@H]1S[C@H](C)[C@@H]1N | C/C=C\N.CCC=S | 282 ± 9 | 102 ± 2
COPCC1CCO1 | C=CCPOC.C=O | 261 ± 2 | 50 ± 2